Addition, calculated barrier and reaction energy (electronic energies, gas phase; relative to separate molecules; closed-shell steps only; from a machine-learned potential)

barrier, reaction energy in eV
C=CC(O)Cl.CC1=C(CO)C1 → C[C@]1(C/C=C(/O)Cl)C[C@@H]1CO: 1.08 ± 0.03, -2.07 ± 0.03
C=N/N=C(/C)S.CC1(P)SC1=O → C/C(S)=N/N(C)PC1(C)SC1=O: 1.79 ± 0.09, -0.91 ± 0.04
CNCC(C)N.CP1=NC=[NH+]C=1[O-] → CNC[C@H](C)N[C@]1(O)NC=NP1C: 1.69 ± 0.04, 0.13 ± 0.04
C=N/C(S)=C\C.NC(N)(O)F → C/C=C(/S)NCNC(N)(O)F: 1.87 ± 0.03, -0.56 ± 0.03
N#CNOCO.O[C@H]1C=N[C@H]1O → N=C(NOCO)O[C@@H]1N=C[C@@H]1O: 1.96 ± 0.04, -0.99 ± 0.04
N#CNOCO.O[C@H]1C=N[C@H]1O → N=C(NOCO)O[C@H]1C=N[C@H]1O: 2.02 ± 0.04, -0.92 ± 0.04
CC1=C(F)N(C)N1.NC1=COC1=O → C[N+]1=C(F)[C@](C)([C@@H]2OC([O-])=C2N)N1: 0.53 ± 0.04, 0.19 ± 0.04
Cc1nsc(=O)o1.N=C=NC=O → C=C1OC(=O)SN1C(O)N=C=N: 1.80 ± 0.04, 0.78 ± 0.04
C=CCC=C=O.CC#CN(C)P → C=CCC(C=O)PN(C)C#CC: 1.49 ± 0.04, -1.30 ± 0.04
C/N=C/C(=N)F.C=C(O)C=S → C=N[C@H](C(=N)F)[C@@H](S)C(=C)O: 1.26 ± 0.03, -0.54 ± 0.03
N[C@]1(Cl)O[C@H]1O.O=CC1=C(Cl)C1 → N[C@]1(Cl)O[C@H]1O[C@]1(Cl)C/C1=C/O: 1.41 ± 0.04, -0.80 ± 0.04
CC(C)C(O)S.CN1OC1C=N → CC(C)[C@H](O)S[C@H](N)[C@H]1ON1C: 1.30 ± 0.04, -0.85 ± 0.04
C/N=C(\O)C=S.CC1(C)C=C1Br → C=N[C@](O)(C=S)[C@H]1[C@H](Br)C1(C)C: 1.50 ± 0.04, -1.44 ± 0.04
C=C(C)C(=O)Br.C=C(C)P(C)F → C=C(CCC(C)P(C)F)C(=O)Br: 1.20 ± 0.04, -0.88 ± 0.04